Lowest calculated barriers found (electronic energies, gas phase; relative to the pair in contact; products in contact; ±0.7 kcal/mol)

reaction, barrier, reaction energy (kcal/mol)
CC#[O+].C[Si](C)(Cl)CF>>C/C(F)=[O+]/[Si](C)(C)CCl,14.9,-21.2
CC#[O+].C[Si](C)(Cl)CF>>C/C(Cl)=[O+]/C[Si](C)(C)F,16.9,-24.2
CC#[O+].C[Si](C)(Cl)CF>>C/C(Cl)=[O+]/[Si](C)(C)CF,18.9,-7.0
CC#[O+].C[Si](C)(Cl)CF>>CC(C)=[O+][Si](C)(Cl)CF,27.0,-37.4
C=[OH+].C[Si](C)(Cl)CC(F)F>>C=O.C[Si](C)(Cl)C[CH+]F.F,11.1,4.8
C[Si](C)(Cl)CC(F)(F)F.[OH3+]>>C[Si](C)(Cl)C[C+](F)F.F.O,11.9,7.1
C[Si](C)(Cl)CC(F)(F)F.[OH3+]>>C[Si](C)(F)C[C+](F)F.Cl.O,33.7,9.2
C[Si](C)(Cl)CC(F)(F)F.[OH3+]>>C[C+](F)F.C[Si](C)(F)Cl.O,33.9,-10.7
C[Si](C)(Cl)COc1ccccc1.[Br-]>>C[Si](C)(CBr)Oc1ccccc1.[Cl-],32.7,2.9
C[Si](C)(Cl)COc1ccccc1.[Br-]>>C[Si](C)(Cl)CBr.[O-]c1ccccc1,34.5,23.2
C[Si](C)(Cl)CC1CCC1.[OH-]>>C[Si](C)(O)CC1CCC1.[Cl-],1.1,-59.3
C[Si](C)(Cl)CC1CCC1.[OH-]>>O.[CH2-][Si](C)(Cl)CC1CCC1,3.9,-5.9
C[Si](C)(C)C[Si](C)(C)Cl.[Cl-]>>C[Si](C)(C)Cl.[CH2-][Si](C)(C)Cl,42.4,36.4